[R]C=C=C with methyl vinyl ether (addition): computed barriers against R (gas phase, no zero-point energy; relative to separate molecules; lowest routes found; from a machine-learned potential)

R = methoxycarbonyl: C=C=CC(=O)OC.C=COC → COC(=O)C#CCC(C)OC

| R | barrier (kcal/mol) | reaction energy (kcal/mol) |
|---|---|---|
| methoxycarbonyl | 40.6 ± 0.4 | -19.2 ± 0.5 |
| trifluoromethyl | 39.9 ± 0.8 | -19.2 ± 0.8 |
| methoxy | 43.9 ± 0.4 | -15.9 ± 0.4 |
| cyanomethyl | 38.4 ± 0.7 | -22.9 ± 0.7 |
| silyl | 34.1 ± 0.6 | -29.3 ± 0.6 |
| formyl | 42.4 ± 0.4 | -19.1 ± 0.4 |
| 2-hydroxyethyl | 37.7 ± 0.4 | -26.7 ± 0.4 |